Calculated reaction energies (gas phase, no zero-point energy; reactants and products apart; closed-shell steps only; from a machine-learned potential, ±0.6 kcal/mol)

Reactant: CC(O)(NN)C(=O)O
Product: CC(=O)C(=O)O.NN
Reaction energy: +14.5 kcal/mol

Reactant: CC(O)(NN)C(=O)O
Product: CC(O)=C(O)O.N=N
Reaction energy: +46.6 kcal/mol

Reactant: CC(O)(NN)C(=O)O
Product: CC1(O)NNC1(O)O
Reaction energy: +19.8 kcal/mol

Reactant: CC(O)(NN)C(=O)O
Product: C/C(=N\N)C(=O)O.O
Reaction energy: +5.3 kcal/mol

Reactant: CC(O)(NN)C(=O)O
Product: CC(O)NN.O=C=O
Reaction energy: -6.9 kcal/mol

Reactant: C[SiH]1PCC(C)(C)N1CN
Product: C=NC(C)(C)CP[SiH](C)N
Reaction energy: +9.1 kcal/mol

Reactant: C[SiH]1PCC(C)(C)N1CN
Product: C=N.C[SiH]1NC(C)(C)CP1
Reaction energy: +17.4 kcal/mol

Reactant: C[SiH]1PCC(C)(C)N1CN
Product: C[SiH2]PCC(C)(C)/N=C\N
Reaction energy: +25.9 kcal/mol

Reactant: C[SiH]1PCC(C)(C)N1CN
Product: CC(C)=CP[SiH](C)NCN
Reaction energy: +10.1 kcal/mol

Reactant: C[SiH]1PCC(C)(C)N1CN
Product: C.CC1(C)CP=[SiH]N1CN
Reaction energy: +33.2 kcal/mol

Reactant: C[SiH]1PCC(C)(C)N1CN
Product: C=N[SiH](C)PCC(C)(C)N
Reaction energy: +15.8 kcal/mol

Reactant: C=CC(N)NO.C[C@H]1OC[C@H]1S
Product: C[C@H]1OC[C@H]1S[C@H](C)[C@@H](N)NO
Reaction energy: -25.4 kcal/mol

Reactant: NC=C=C([SiH3])OC1CCOC1
Product: NCC#C[SiH3].O=C1CCOC1
Reaction energy: +0.1 kcal/mol

Reactant: NC=C=C([SiH3])OC1CCOC1
Product: N=C/C=C(/[SiH3])OC1CCOC1
Reaction energy: -13.4 kcal/mol

Reactant: NC=C=C([SiH3])OC1CCOC1
Product: C=CC(CO)OC([SiH3])=C=CN
Reaction energy: +10.2 kcal/mol

Reactant: O=C(Cl)[C@H]1C[C@]2(Br)C[C@H]12
Product: Cl.O=C=C1C[C@]2(Br)C[C@H]12
Reaction energy: +33.9 kcal/mol

Reactant: O=C(Cl)[C@H]1C[C@]2(Br)C[C@H]12
Product: O=C(Cl)C1C=C(CBr)C1
Reaction energy: -6.7 kcal/mol

Reactant: O=C(Cl)[C@H]1C[C@]2(Br)C[C@H]12
Product: C=C(Br)C/C=C/C(=O)Cl
Reaction energy: -12.6 kcal/mol

Reactant: O=C(Cl)[C@H]1C[C@]2(Br)C[C@H]12
Product: O/C(Cl)=C1\C[C@]2(Br)C[C@H]12
Reaction energy: +19.9 kcal/mol

Reactant: CCC(C)(N)[SiH2]N
Product: CCC(C)([NH3+])[SiH-]N
Reaction energy: +42.6 kcal/mol

Reactant: CCC(C)(N)[SiH2]N
Product: C=C.C[C-]([NH3+])[SiH2]N
Reaction energy: +82.4 kcal/mol

Reactant: CCC(C)(N)[SiH2]N
Product: C.CCC(=N)[SiH2]N
Reaction energy: +13.7 kcal/mol

Reactant: CCC(C)(N)[SiH2]N
Product: CCC(C)N.N=[SiH2]
Reaction energy: +48.6 kcal/mol

Reactant: CCC(C)(N)[SiH2]N
Product: CC.CC(=N)[SiH2]N
Reaction energy: +15.3 kcal/mol

Reactant: CC(C)C#CCN
Product: CC(C)=C=[C-]C[NH3+]
Reaction energy: +59.5 kcal/mol

Reactant: CC(C)C#CCN
Product: CC(C)=C=C=CN.[H][H]
Reaction energy: +36.5 kcal/mol

Reactant: CC(C)C#CCN
Product: C#CC(C)C.C=N
Reaction energy: +24.2 kcal/mol

Reactant: CC(C)C#CCN
Product: CC(C)/C=C1\CN1
Reaction energy: +9.0 kcal/mol

Reactant: CC(C)C#CCN
Product: C#CCN.C=CC
Reaction energy: +28.1 kcal/mol

Reactant: CC1=C(F)C1CS
Product: C[C@]12SC[C@H]1[C@@H]2F
Reaction energy: -24.8 kcal/mol

Reactant: CC1=C(F)C1CS
Product: C/C(=C/F)C1CS1
Reaction energy: -38.1 kcal/mol

Reactant: CC1=C(F)C1CS
Product: C=S.CC1=CC1F
Reaction energy: +16.8 kcal/mol

Reactant: CC1=C(F)C1CS
Product: C=S.CC1C=C1F
Reaction energy: +31.8 kcal/mol

Reactant: CC1=C(F)C1CS
Product: CC#CC(F)CS
Reaction energy: -22.5 kcal/mol